Isomers by computed energy, kJ/mol (electronic energies, gas phase; best shapes found; ±2 kJ/mol)

C[C@H]1CC[C@](O)(S)N1 < C[C@H]1CC[C@](N)(S)O1 < C=CCCC(N)(O)S < C=CCCC([NH3+])(O)[S-]
0, 2, 59, 127

CC(=C=S)CCO < CS/C=C1\CCO1 < CSC#CCCO
0, 26, 50